[R]CO with methanol: calculated barriers for 5 substituents R (electronic energies, gas phase; reactants and products apart; closed-shell steps only; lowest routes found)

R = fluoromethyl: CO.OCCF → COCCF.O

R,barrier / kcal/mol,reaction energy / kcal/mol
aminomethyl,77.0 ± 0.4,-3.3 ± 0.4
tert-butyl,72.6 ± 0.4,-5.2 ± 0.3
trifluoromethoxy,71.7 ± 0.7,-3.4 ± 0.6
fluoromethyl,75.5 ± 0.5,-3.0 ± 0.4
formyl,76.3 ± 0.3,-1.4 ± 0.2